Calculated start, saddle point and product (gas phase, electronic energies; ±0.9 kcal/mol)

C[N+](=O)[O-].O=P([O-])(O)OCCCl → COP(=O)(O)OCCCl.O=N[O-] (substitution at carbon)

20
reactant, positions in Å
C 0.29 0.31 2.44
O -0.53 0.77 1.40
P 0.21 1.06 -0.03
O 1.19 -0.02 -0.30
O -0.85 1.44 -0.97
O 1.09 2.38 0.37
C -0.53 0.21 3.70
Cl -1.73 -1.12 3.64
H 0.73 -0.66 2.19
H 1.10 1.02 2.64
H -0.62 -0.09 -2.53
H 2.01 2.14 0.22
H 0.10 0.01 4.56
H -1.10 1.13 3.86
C -0.06 -1.00 -2.79
N -0.58 -1.51 -4.08
O -0.10 -1.07 -5.11
O -1.47 -2.35 -4.05
H 0.98 -0.76 -2.91
H -0.23 -1.75 -2.03

20
transition state, 37 kcal/mol above the reactant
C 0.08 0.41 2.24
O -0.76 0.98 1.26
P -0.12 1.34 -0.17
O 0.73 0.16 -0.62
O -1.17 1.86 -1.04
O 0.97 2.44 0.29
C -0.70 0.24 3.52
Cl -1.94 -1.04 3.39
H 0.48 -0.55 1.90
H 0.92 1.08 2.45
H -0.48 -0.16 -2.44
H 1.76 2.32 -0.23
H -0.05 -0.04 4.33
H -1.23 1.16 3.76
C 0.30 -0.80 -2.06
N -0.03 -2.04 -3.78
O 0.58 -1.79 -4.83
O -0.77 -3.04 -3.72
H 1.28 -0.72 -2.50
H 0.03 -1.68 -1.52

20
product, 20 kcal/mol relative to the reactant
C 0.21 0.26 1.14
O -0.68 1.23 0.56
P -0.31 1.94 -0.79
O 0.30 0.83 -1.71
O -1.41 2.75 -1.29
O 1.01 2.78 -0.49
C -0.27 -0.08 2.52
Cl -1.91 -0.79 2.50
H 0.28 -0.63 0.52
H 1.21 0.70 1.23
H -0.61 -0.38 -3.09
H 0.79 3.71 -0.56
H 0.39 -0.82 2.95
H -0.33 0.80 3.16
C -0.45 -0.36 -2.02
N 0.80 -3.33 -0.78
O 1.12 -2.41 0.03
O 1.08 -4.49 -0.44
H 0.12 -1.22 -1.68
H -1.42 -0.35 -1.51

Changing bonds at start, saddle and product (Å; atoms numbered as listed): C15–N16 1.48, 2.15, 3.45; O4–C15 2.95, 1.78, 1.45